Computed barriers for different R in [R]C=O with cyclopentadiene ([4+2] cycloaddition) (electronic energies, gas phase; relative to separate molecules; lowest routes found; from a machine-learned potential, ±0.6 kcal/mol)

R = ethyl: C1=CCC=C1.CCC=O → CC[C@H]1O[C@H]2C=C[C@@H]1C2

barrier, reaction energy (kcal/mol)
methylsulfinyl: 12.7, -16.2
acetyl: 13.5, -13.9
chloro: 20.8, -5.9
ethyl: 22.7, -8.9
amino: 34.8, 7.7